Loss of acetic acid: 12 computed examples (electronic energies, gas phase; closed-shell steps only)

(barrier; kcal/mol)
C#CCC(O)COC(C)=O | C#CCC(=C)O.CC(=O)O | 59.1 ± 0.4
CC(=O)OC1CSC1 | C1=CSC1.CC(=O)O | 56.3 ± 0.6
CC(=O)OCC(O)OC(C)=O | CC(=O)O.CC(=O)OCC=O | 21.7 ± 0.4
CSCC(O)OC(C)=O | CC(=O)O.CSCC=O | 22.4 ± 0.6
COC(O)COC(C)=O | C=C(O)OC.CC(=O)O | 66.2 ± 0.4
CC(=O)OCC(O)OC(F)(F)F | C=C(O)OC(F)(F)F.CC(=O)O | 67.2 ± 0.8
CC(=O)OC(O)CN | CC(=O)O.N/C=C\O | 50.1 ± 0.6
CC(=O)OC(O)COc1ccccc1 | CC(=O)O.O=CCOc1ccccc1 | 22.9 ± 0.6
CC(=O)OC(O)Cc1ccncc1 | CC(=O)O.O=CCc1ccncc1 | 22.2 ± 0.9
CC(=O)OC(O)CN | CC(=O)O.NCC=O | 24.0 ± 0.6
CC(=O)NC(C)O | CC(=O)O.CC=N | 64.3 ± 0.5
CSCC(O)OC(C)=O | CC(=O)O.CS/C=C/O | 47.0 ± 0.6